Calculated start, saddle point and product (gas phase, no zero-point energy; ±0.03 eV)

CC(=O)Cc1cccc(CO)c1 → C=C=O.Cc1cccc(CO)c1 (loss of ketene)

24
reactant, positions in Å
C 1.740 0.017 0.675
C 2.349 0.267 -0.549
C 1.656 0.039 -1.733
C 0.352 -0.448 -1.699
C -0.251 -0.697 -0.469
C 0.433 -0.467 0.722
C -0.227 -0.703 2.056
C -0.366 -0.731 -2.989
O -1.759 -0.832 -2.745
C -0.526 0.604 2.775
C -1.406 1.590 2.051
O -0.060 0.839 3.867
H 2.275 0.207 1.596
H 3.360 0.647 -0.580
H 2.131 0.242 -2.684
H -1.266 -1.069 -0.446
H 0.412 -1.294 2.710
H -1.166 -1.238 1.909
H 0.015 -1.666 -3.413
H -0.153 0.070 -3.701
H -2.185 -1.107 -3.558
H -2.290 1.097 1.649
H -0.858 2.001 1.203
H -1.688 2.390 2.728

24
transition state, 3.86 eV above the reactant
C 1.800 -0.028 0.521
C 2.317 0.264 -0.734
C 1.528 0.106 -1.868
C 0.218 -0.355 -1.753
C -0.293 -0.649 -0.494
C 0.490 -0.490 0.652
C -0.081 -0.750 1.999
C -0.607 -0.558 -2.993
O -1.982 -0.560 -2.646
C -0.727 0.669 3.059
C -1.006 1.719 2.203
O -0.935 0.309 4.185
H 2.409 0.106 1.405
H 3.332 0.623 -0.830
H 1.930 0.348 -2.844
H -1.314 -0.996 -0.410
H 0.682 -0.932 2.751
H -0.793 -1.576 2.035
H -0.330 -1.511 -3.457
H -0.385 0.239 -3.707
H -2.489 -0.771 -3.432
H -1.210 0.199 1.909
H -0.502 1.755 1.249
H -1.528 2.593 2.570

24
product, 1.03 eV relative to the reactant
C 1.583 -0.527 0.826
C 2.087 0.201 -0.247
C 1.320 0.381 -1.390
C 0.045 -0.178 -1.470
C -0.450 -0.904 -0.393
C 0.309 -1.088 0.764
C -0.236 -1.893 1.910
C -0.760 0.000 -2.728
O -2.124 -0.283 -2.464
C -0.385 1.707 2.428
C -0.422 2.430 1.336
O -0.355 1.070 3.401
H 2.178 -0.650 1.722
H 3.072 0.643 -0.184
H 1.708 0.963 -2.217
H -1.446 -1.319 -0.456
H 0.201 -1.576 2.855
H -0.014 -2.952 1.775
H -0.373 -0.672 -3.500
H -0.639 1.026 -3.088
H -2.599 -0.266 -3.297
H -1.317 -1.787 1.983
H -0.164 1.963 0.400
H -0.697 3.468 1.404

Changing bonds at start, saddle and product (Å; atoms numbered as listed): C7–C10 1.52, 1.89, 3.64; C11–H22 1.09, 1.56, 4.36; C7–H22 2.77, 1.48, 1.09


COC(=O)Cc1cccc(C(=O)N=[N+]=[N-])c1 → COC(=O)Cc1cccc(-c2nnno2)c1 (ring closure (ring of 5))

25
reactant, positions in Å
C 1.971 0.286 -0.252
C 1.892 1.661 -0.440
C 0.708 2.239 -0.881
C -0.396 1.428 -1.132
C -0.315 0.048 -0.943
C 0.869 -0.532 -0.507
C 0.960 -2.021 -0.273
C -1.689 1.978 -1.602
O -2.669 1.313 -1.840
N -1.660 3.397 -1.748
N -2.761 3.838 -2.141
N -3.712 4.319 -2.492
C 0.863 -2.308 1.205
O 1.801 -2.378 1.956
O -0.414 -2.432 1.592
C -0.593 -2.630 2.999
H 2.891 -0.161 0.100
H 2.754 2.282 -0.242
H 0.639 3.305 -1.032
H -1.189 -0.556 -1.142
H 0.155 -2.532 -0.797
H 1.920 -2.399 -0.617
H -0.093 -3.540 3.318
H -0.186 -1.787 3.552
H -1.664 -2.706 3.148

25
transition state, 0.81 eV above the reactant
C 2.000 0.210 -0.248
C 2.036 1.591 -0.403
C 0.909 2.277 -0.834
C -0.258 1.565 -1.105
C -0.296 0.179 -0.950
C 0.836 -0.506 -0.524
C 0.797 -2.001 -0.320
C -1.472 2.267 -1.560
O -2.532 1.655 -1.824
N -1.415 3.626 -1.688
N -2.644 3.927 -2.102
N -3.525 3.185 -2.297
C 0.688 -2.305 1.156
O 1.623 -2.388 1.908
O -0.592 -2.424 1.535
C -0.776 -2.630 2.942
H 2.877 -0.319 0.098
H 2.946 2.134 -0.189
H 0.921 3.349 -0.961
H -1.212 -0.353 -1.162
H -0.052 -2.432 -0.846
H 1.717 -2.455 -0.680
H -0.273 -3.540 3.258
H -0.375 -1.787 3.499
H -1.847 -2.711 3.086

25
product, 0.58 eV relative to the reactant
C 2.009 0.183 -0.241
C 2.090 1.563 -0.381
C 0.986 2.289 -0.809
C -0.202 1.616 -1.093
C -0.285 0.230 -0.953
C 0.824 -0.494 -0.530
C 0.740 -1.989 -0.339
C -1.358 2.382 -1.538
O -2.496 1.767 -1.826
N -1.431 3.673 -1.700
N -2.720 3.884 -2.124
N -3.372 2.825 -2.212
C 0.631 -2.298 1.135
O 1.568 -2.387 1.885
O -0.648 -2.415 1.518
C -0.828 -2.622 2.925
H 2.868 -0.377 0.103
H 3.015 2.074 -0.157
H 1.030 3.362 -0.925
H -1.213 -0.277 -1.173
H -0.121 -2.392 -0.865
H 1.647 -2.465 -0.705
H -0.326 -3.533 3.238
H -0.423 -1.782 3.481
H -1.898 -2.703 3.073

Changing bonds at start, saddle and product (Å; atoms numbered as listed): O9–N12 3.25, 1.88, 1.43


CC1(S)OCNCC1=O → CC(=S)C(=O)CNCO

18
reactant, positions in Å
C -1.968 -0.553 -0.835
C -0.509 -0.293 -0.548
S 0.544 -0.752 -1.998
O -0.177 -1.034 0.608
C 1.113 -0.742 1.153
N 1.265 0.621 1.557
C 1.045 1.524 0.431
C -0.224 1.205 -0.335
O -0.970 2.057 -0.756
H -2.284 0.003 -1.712
H -2.563 -0.242 0.022
H -2.116 -1.618 -1.000
H 0.095 -2.011 -2.035
H 1.211 -1.401 2.009
H 1.875 -0.974 0.407
H 0.610 0.831 2.300
H 0.999 2.557 0.766
H 1.886 1.427 -0.260

18
transition state, 1.65 eV above the reactant
C 2.150 0.437 0.327
C 0.699 0.166 0.619
S 0.317 -0.423 2.278
O 0.379 -1.163 -0.125
C -1.033 -1.335 -0.582
N -1.559 -0.194 -1.203
C -1.598 0.951 -0.304
C -0.216 1.303 0.200
O 0.172 2.444 0.290
H 2.304 0.647 -0.732
H 2.742 -0.425 0.626
H 2.459 1.300 0.909
H 0.383 -1.561 0.964
H -1.605 -1.569 0.313
H -0.977 -2.181 -1.258
H -1.099 0.019 -2.077
H -2.231 0.701 0.550
H -2.014 1.819 -0.807

18
product, 0.40 eV relative to the reactant
C 2.245 0.694 1.126
C 0.777 0.732 1.383
S 0.076 0.473 2.823
O 0.202 -1.358 -0.892
C -1.177 -1.330 -1.302
N -1.700 -0.009 -1.249
C -1.497 0.627 0.044
C -0.063 1.117 0.189
O 0.418 1.839 -0.658
H 2.444 -0.029 0.334
H 2.790 0.435 2.027
H 2.569 1.664 0.748
H 0.420 -2.248 -0.612
H -1.759 -1.968 -0.633
H -1.266 -1.697 -2.325
H -1.298 0.569 -1.976
H -1.760 -0.070 0.835
H -2.150 1.497 0.127

Changing bonds at start, saddle and product (Å; atoms numbered as listed): C2–O4 1.41, 1.56, 3.14; S3–H13 1.34, 1.74, 4.40; O4–H13 2.83, 1.16, 0.96